Calculated relative energies of isomers, kJ/mol (electronic energies, gas phase; best shapes found; ±3 kJ/mol)

isomer,energy
C=CC1=NCON1,0
C1=C2NOCN2C1,165
C=NCC=C=[NH+][O-],207

---

isomer,energy
CC(=O)OCC(C)N[N+](=O)[O-],0
CC(=O)OCC(C)/N=[N+](\[O-])O,35
CC(=O)OCC(C)O[N+](=N)[O-],55

---

isomer,energy
COC(=O)NC#N,0
N=C1COC(=N)O1,26
COC(=N)OC#N,120

---

isomer,energy
O=CC(=N\O)/C(C#CF)=C\O,0
O=C/C(C#CF)=C(/C=O)NO,17
O=C1C(F)=C=C(CO)/C1=N/O,58
O/N=C1/C2=C=C(F)[C@@H]1O[C@H]2O,210

---

isomer,energy
C[C@@H]1C(=O)N[C@@H](ON)[C@@H]1F,0
C[C@@H]1C(O)=N[C@@H](ON)[C@@H]1F,55
CC1=C(O)N[C@@H](ON)[C@@H]1F,102

---

isomer,energy
C=C(S)N(C)C(C)O,0
CC(=S)C(C)N(C)O,116
C=C(S)C(C)N(C)O,126